Easiest reactions found, calculated (gas phase, no zero-point energy; relative to separate molecules; from a machine-learned potential, ±0.7 kcal/mol)

{"reactant": "C=CO.Oc1ccc[nH]1", "reactions_kcal_mol": [{"product": "C[C@@H](O)[C@H]1C=CNC1=O", "barrier": 16.0, "reaction_energy": -34.8, "type": "addition"}, {"product": "O[C@@H]1C[C@]2(O)C=C[C@H]1N2", "barrier": 30.7, "reaction_energy": -7.5, "type": "[4+2] cycloaddition"}, {"product": "O=CCC1C=C(O)NC1", "barrier": 30.8, "reaction_energy": -11.2, "type": "addition"}, {"product": "O=CCC1CC=C(O)N1", "barrier": 34.3, "reaction_energy": -12.4, "type": "addition"}, {"product": "C[C@@H](O)[C@H]1C=NC(O)=C1", "barrier": 41.6, "reaction_energy": -12.7, "type": "addition"}, {"product": "C=C(O)C1(O)C=CCN1", "barrier": 56.3, "reaction_energy": -7.4, "type": "addition"}]}

{"reactant": "C=CO.CC(C)(C)c1ccc[nH]1", "reactions_kcal_mol": [{"product": "CC(C)(C)C1(CC=O)CC=CN1", "barrier": 37.6, "reaction_energy": -5.9, "type": "addition"}]}

{"reactant": "C=CO.CC(=O)Cc1ccc[nH]1", "reactions_kcal_mol": [{"product": "CC(=O)CC1(CC=O)CC=CN1", "barrier": 34.9, "reaction_energy": -8.2, "type": "addition"}]}

{"reactant": "C=CO.CCc1ccc[nH]1", "reactions_kcal_mol": [{"product": "CC[C@@]12C=C[C@@H](N1)[C@@H](O)C2", "barrier": 31.1, "reaction_energy": -5.5, "type": "[4+2] cycloaddition"}, {"product": "CCC1=CC(CC=O)CN1", "barrier": 34.5, "reaction_energy": -7.9, "type": "addition"}, {"product": "CCC1(CC=O)CC=CN1", "barrier": 36.0, "reaction_energy": -7.8, "type": "addition"}, {"product": "CCC1=C[C@@H]([C@@H](C)O)C=N1", "barrier": 44.3, "reaction_energy": -8.0, "type": "addition"}, {"product": "C/C=C1/NC=CC1CCO", "barrier": 49.3, "reaction_energy": 0.2, "type": "addition"}]}